Retro-[2+2] cycloaddition, calculated (gas phase, no zero-point energy; products apart; closed-shell steps only)

(barrier, reaction energy; kcal/mol)
- N=C1C[C@H](N)[C@@H]1Cl → C=CN.N=C=CCl: 50.4 ± 0.5, 32.5 ± 0.5
- CNC#CC1=NCP1 → C=P.CNC#CC#N: 56.7 ± 2.1, 6.5 ± 0.6
- CC1=N[C@H]2CC[C@H]2O1 → C=C.Cc1ncco1: 57.8 ± 2.1, 11.8 ± 0.6
- N/N=C1\CCCC12COC2 → C=C1CCC/C1=N\N.C=O: 62.9 ± 0.7, 7.9 ± 0.7
- CC[C@H]1CN[C@]1(C)CCO → C=CCC.CC(=N)CCO: 67.5 ± 2.1, 5.2 ± 0.7
- C=CC(=O)C1CCC1 → C=C.C=CC(=O)C=C: 68.4 ± 2.0, 22.6 ± 0.3